Computed reactions, easiest found (gas phase, no zero-point energy; products apart; from a machine-learned potential, ±3 kJ/mol)

Reactions of O=C1OCCC/C1=N\O
→ O=C1OCCC/C1=[NH+]\[O-]: activation energy 227 kJ/mol, ΔE = +7 kJ/mol  ([1,2] hydrogen shift)
→ C=CC/C(=N\O)C(=O)O: activation energy 301 kJ/mol, ΔE = +23 kJ/mol
→ O=CCC/C(C=O)=N\O: activation energy 307 kJ/mol, ΔE = +59 kJ/mol
→ O=C=C(CCC=O)NO: activation energy 336 kJ/mol, ΔE = +151 kJ/mol
→ O=NC1CCCOC1=O: activation energy 337 kJ/mol, ΔE = +76 kJ/mol  ([1,3] hydrogen shift)
→ O=C=C(CCCO)N=O: activation energy 374 kJ/mol, ΔE = +154 kJ/mol
→ C=C(N=O)C(=O)OCC: activation energy 449 kJ/mol, ΔE = +128 kJ/mol

Reactions of CSN1COCC1(C)C
→ C=S.CC1(C)COCN1: activation energy 220 kJ/mol, ΔE = +70 kJ/mol
→ [CH]N(SC)C(C)(C)CO: activation energy 242 kJ/mol, ΔE = +165 kJ/mol
→ C=C(C)COCNSC: activation energy 307 kJ/mol, ΔE = +54 kJ/mol
→ CSN1COCC(C)C1: activation energy 435 kJ/mol, ΔE = -8 kJ/mol